Calculated reactions, lowest barriers found (gas phase, no zero-point energy; relative to separate molecules; products apart, ions in contact; closed-shell steps only; machine-learned potential)

# NC(=C\O)/C(Cl)=C1\CCN1

| product | barrier (kcal/mol) | reaction energy (kcal/mol) |
|---|---|---|
| N=C1CCC(O)C(N)=C1Cl | 53.9 ± 2.1 | -36.6 ± 0.7 |

# C=C([O-])C(F)(F)F

| product | barrier (kcal/mol) | reaction energy (kcal/mol) |
|---|---|---|
| C=C1OC1(F)F.[F-] | 55.4 ± 0.5 | 47.2 ± 0.5 |
| [CH-]=C(O)C(F)(F)F | 62.1 ± 0.5 | 40.0 ± 0.5 |
| [O-]C(CF)=C(F)F | 72.5 ± 2.1 | 28.0 ± 0.5 |
| [O-]/C=C\C(F)(F)F | 93.4 ± 0.5 | -2.8 ± 0.5 |

# CP1CNO1

| product | barrier (kcal/mol) | reaction energy (kcal/mol) |
|---|---|---|
| C=[NH+]P(C)[O-] | 28.9 ± 2.1 | -40.3 ± 0.4 |

# C/N=C\CN=O.C[C@@H]1[C@@H](O)[C@H]1O

| product | barrier (kcal/mol) | reaction energy (kcal/mol) |
|---|---|---|
| CN[C@@H](CN=O)O[C@H]1[C@H](C)[C@H]1O | 31.9 ± 0.9 | -18.8 ± 0.9 |

# C[C@@H]1CO/C(=C/O)S[C@@H]1Br

| product | barrier (kcal/mol) | reaction energy (kcal/mol) |
|---|---|---|
| C=C(C)C(Br)SC(=O)CO | 57.6 ± 0.7 | -4.7 ± 0.7 |
| CC(CBr)COC(=S)C=O | 81.8 ± 0.8 | 0.2 ± 0.7 |

# C=NC(N)OC

| product | barrier (kcal/mol) | reaction energy (kcal/mol) |
|---|---|---|
| C/N=C/N.C=O | 39.0 ± 0.4 | 5.2 ± 0.4 |
| C/N=C\N.C=O | 45.5 ± 0.4 | 6.8 ± 0.4 |
| COC/N=C/N | 49.4 ± 0.4 | -7.2 ± 0.4 |
| C=NC=N.CO | 52.5 ± 0.4 | 15.9 ± 0.4 |
| CO/C=N/CN | 57.2 ± 0.4 | -6.4 ± 0.4 |
| C=N.COC=N | 61.3 ± 0.4 | 11.0 ± 0.4 |
| COC1NN1C | 84.5 ± 0.4 | 31.1 ± 0.4 |